Easiest reactions found, calculated (gas phase, no zero-point energy; products apart; from a machine-learned potential)

From C[C@]1(Cl)[C@H](Cl)[C@@]12C[C@H]2F
→ C/C(=C1/CC1F)C(Cl)Cl: barrier 54.4 ± 2.1 kcal/mol, ΔE = -2.0 ± 0.6 kcal/mol
→ C=C1[C@H](Cl)[C@@]12C[C@H]2F.Cl: barrier 64.7 ± 0.6 kcal/mol, ΔE = 30.2 ± 0.6 kcal/mol  (loss of hydrogen chloride)
→ CC1=C(Cl)[C@@]12C[C@H]2F.Cl: barrier 71.3 ± 0.7 kcal/mol, ΔE = 42.1 ± 0.6 kcal/mol  (loss of hydrogen chloride)
→ C[C@]1(Cl)C=C1C[C@@H](F)Cl: barrier 72.1 ± 0.6 kcal/mol, ΔE = 0.4 ± 0.6 kcal/mol
→ C[C@]1(Cl)[C@H](Cl)C12C=C2.F: barrier 79.4 ± 0.6 kcal/mol, ΔE = 35.7 ± 0.6 kcal/mol  (loss of hydrogen fluoride)
→ C[C@H](Cl)[C@H](Cl)C1=C[C@H]1F: barrier 81.2 ± 2.1 kcal/mol, ΔE = 2.4 ± 0.6 kcal/mol
→ C[C@](F)(Cl)[C@H](Cl)C1=CC1: barrier 82.3 ± 0.6 kcal/mol, ΔE = 7.4 ± 0.6 kcal/mol
→ C[C@@H](F)C1=C(Cl)[C@]1(C)Cl: barrier 88.8 ± 2.1 kcal/mol, ΔE = 1.9 ± 0.6 kcal/mol